Calculated reactions (electronic energies, gas phase; relative to separate molecules; from a machine-learned potential, ±0.6 kcal/mol)

# C=CCOC(=S)CC#N
* C=CCSC(=O)CC#N, Ea = 30.9 kcal/mol
* C=CCO/C(S)=C\C#N, Ea = 54.8 kcal/mol
* C=C=C.N#CCC(=O)S, Ea = 55.0 kcal/mol
* CC1COC(=S)C=C=N1, Ea = 60.0 kcal/mol


# BC.OCC(F)F
* CBC(O)C(F)F.[H][H], Ea = 25.0 kcal/mol
* BC(O)C(F)F.C, Ea = 33.9 kcal/mol
* CBF.OCCF, Ea = 46.6 kcal/mol